Computed reactions, easiest found (electronic energies, gas phase; products apart; closed-shell steps only; from a machine-learned potential)

[SiH3][SiH2]Cc1ccccc1

| product | reaction energy (kcal/mol) | barrier (kcal/mol) |
|---|---|---|
| C1=CC2[SiH2][SiH2]CC2=CC1 | +13 ± 1 | 58 ± 1 |
| C1=CC2C=C(C1)C[SiH2][SiH2]2 | +36 ± 1 | 61 ± 1 |
| C1=C[C@H]2C=C[C@H]1C[SiH2][SiH2]2 | +65 ± 1 | 74 ± 1 |
| C1=C[C@@H]2C[SiH2][SiH2][C@H]2C=C1 | +17 ± 1 | 81 ± 1 |
| C=C1C=CC([SiH2][SiH3])C=C1 | +27 ± 1 | 84 ± 1 |
| [SiH3][SiH2]C=C1C=CCC=C1 | +27 ± 1 | 99 ± 1 |

CC#C[SiH2]COC(C)=O

| product | reaction energy (kcal/mol) | barrier (kcal/mol) |
|---|---|---|
| CC#C[Si@@H]1CO[C@H](C)O1 | -19 ± 1 | 50 ± 1 |
| CC#CC1(C)OC[SiH2]O1 | -1 ± 1 | 52 ± 1 |
| CC#C[SiH]1CO1.CC=O | +28 ± 1 | 66 ± 1 |
| CC1=C=[SiH]COC(C)O1 | +52 ± 1 | 72 ± 1 |
| C=C(O)OC[SiH2]C#CC | +29 ± 1 | 75 ± 1 |
| C=C=O.CC#C[SiH2]CO | +42 ± 1 | 78 ± 1 |
| CC1=C=[SiH]COC1(C)O | +52 ± 1 | 82 ± 1 |

CN(C)[SiH2]CO

| product | reaction energy (kcal/mol) | barrier (kcal/mol) |
|---|---|---|
| CN(C)[SiH]1CO1.[H][H] | +16 ± 1 | 54 ± 1 |
| CN(C)[SiH](C)O | -54 ± 1 | 59 ± 1 |
| C=O.C[N+](C)=[SiH-].[H][H] | +61 ± 1 | 69 ± 1 |
| C=[SiH]N(C)C.O | +22 ± 1 | 72 ± 1 |
| CN(C)/[SiH]=C/O.[H][H] | +55 ± 1 | 85 ± 1 |
| C.C=N[SiH2]CO | +14 ± 1 | 92 ± 2 |
| CN(C)[SiH2]C=O.[H][H] | +29 ± 1 | 96 ± 1 |

C[SiH2]S(C)(=O)=O

| product | reaction energy (kcal/mol) | barrier (kcal/mol) |
|---|---|---|
| C[SiH2]OS(C)=O | -22 ± 1 | 18 ± 1 |
| C[SiH]=S(C)(=O)O | +37 ± 1 | 50 ± 1 |
| C=S(=O)(O)[SiH2]C | +43 ± 1 | 58 ± 1 |